Loss of hydrogen, calculated barrier (electronic energies, gas phase; closed-shell steps only; machine-learned potential)

(barrier; kJ/mol)
C/C(O)=C(\O)C(C)(N)N | C=C(O)C(=O)C(C)(N)N.[H][H] | 305 ± 3
NCOCCO | NCOCC=O.[H][H] | 407 ± 2
CC/N=N/CC(C)O | C/C=N/N=C/C(C)O.[H][H] | 358 ± 2
COC=[OH+] | COC#[O+].[H][H] | 391 ± 1
COCCC1=CC(CO)ON1 | COCCc1cc(CO)on1.[H][H] | 242 ± 3
CONC[BH-]1C[NH2+]1 | CONCB1CN1.[H][H] | 214 ± 2